Partners for N#Cc1ccco1: lowest calculated barriers found (gas phase, no zero-point energy; relative to separate molecules; machine-learned potential, ±0.8 kcal/mol)

| partner | products | barrier (kcal/mol) | reaction energy (kcal/mol) |
|---|---|---|---|
| dimethylborane | CB(C)/N=C\c1ccco1 | 9.4 | -41.0 |
| phosphaethene | N#C[C@]12C=C[C@H](O1)PC2 | 9.8 | -17.3 |
| pyrrole | C1=C[C@H]2N[C@@H]1N=C2c1ccco1 | 33.9 | 17.6 |
| furan | N#C[C@]12C=C[C@H](O1)[C@H]1OC=C[C@H]12 | 28.3 | 4.3 |
| phenol | N=C(c1ccco1)C1C=CC=CC1=O | 32.6 | 8.0 |
| borane | BC1C=C(C#N)OC1 | 2.6 | -13.3 |